Computed reactions and their energies (gas phase, no zero-point energy; products apart; ±2 kJ/mol)

C[SiH]1C=NCC([OH:1])=[N:2]1 → C[SiH]1C=NCC(=[O:1])[NH:2]1 ([1,3] hydrogen shift): broken O1–H3; formed N2–H3; energy change -39 kJ/mol

OC1=N[SiH:2]([CH3:1])C=N[CH2:3]1 → Oc1n[siH:2]cn[cH:3]1.[CH4:1] (loss of methane): broken C1–Si2, C3–H4; formed C1–H4; energy change 138 kJ/mol

C[SiH]1C=N[CH2:1][C:2]([OH:3])=N1 → C[SiH]1C=N[CH:1]=[C:2]=N1.[OH2:3] (loss of water): broken C1–H4, C2–O3; formed O3–H4; energy change 205 kJ/mol

C[SiH]1C=N[CH2:1][C:2]([OH:3])=N1 → C[SiH](/C=N\[CH3:1])N=[C:2]=[O:3] (rearrangement): broken C1–C2, O3–H4; formed C1–H4; energy change -29 kJ/mol

C[SiH]1C=N[CH2:1]C(O)=[N:2]1 → C[SiH]1C=N[CH:1]=C(O)[NH:2]1 (rearrangement): broken C1–H3; formed N2–H3; energy change 23 kJ/mol

C[SiH]1N=C(O)C[N:2]=[CH:1]1 → C[SiH]1N=C(O)C[NH:2][C:1]1 ([1,2] hydrogen shift): broken C1–H3; formed N2–H3; energy change 152 kJ/mol